Lowest calculated barriers found (gas phase, no zero-point energy; products apart; closed-shell steps only; ±0.6 kcal/mol)

NC(=O)CCP(=O)(O)O
- N/C(O)=C/CP(=O)(O)O: barrier 38 kcal/mol   ΔE = 23 kcal/mol
- NC(=O)CCP(=O)([O-])[OH2+]: barrier 42 kcal/mol   ΔE = 27 kcal/mol
- O=C1CCP(O)(O)(O)N1: barrier 45 kcal/mol   ΔE = 21 kcal/mol
- N=C(O)CCP(=O)(O)O: barrier 53 kcal/mol   ΔE = 15 kcal/mol
- NC(=O)CC=P(O)(O)O: barrier 66 kcal/mol   ΔE = 40 kcal/mol


CNC(C)(C)C(=O)C(C)N
- C=CC(=O)C(C)(C)NC.N: barrier 68 kcal/mol   ΔE = 15 kcal/mol


CCc1ccc(C(F)(F)F)cc1
- CC=C1C=CC(C(F)(F)F)C=C1: barrier 95 kcal/mol   ΔE = 25 kcal/mol